Computed reactions and their energies (gas phase, no zero-point energy; relative to separate molecules; machine-learned potential, ±3 kJ/mol)

CNOC#CF.FC(Cl)PCl
  CNO/C(Cl)=C(\F)PC(F)Cl   ΔE = -204 kJ/mol